Calculated relative energies of isomers, kcal/mol (gas phase, no zero-point energy; best shapes found; from a machine-learned potential, ±0.6 kcal/mol)

C[C@H]1CP[C@H](Br)P1N=C=O  0.0
CC1(C)PC(Br)P1N=C=O  12.1
Cc1cc(O)np1C(P)Br  19.0
C=C(C)P(N=C=O)C(P)Br  22.8
C=C(C)P1N=C(O)PC1Br  26.2

O=C/C=C/C(O)F  0.0
O/C=C\C=C(/O)F  6.1
O=CC[C@H]1O[C@@H]1F  16.7
O/C=C\[C@H]1O[C@@H]1F  19.6

O=C/C=C/C(O)Cc1ccccc1  0.0
O=C/C=C/[C@H]1CC2=CC=CC[C@@H]2O1  25.4
O=C/C=C/[C@H]1C[C@H]2C=CC=C[C@@H]2O1  32.5

CC1CNCCC1(C)C  0.0
C=NCC(C)C(C)(C)C  17.2
C=CC(C)(C)C(C)CN  17.9
C=NCCC(C)(C)CC  18.8
C[C-]1C[NH2+]CCC1(C)C  71.7

C=CN(C)B(C)O  0.0
CC1CB(O)N1C  7.2
C/N=C/CB(C)O  17.0
CN/C=C\B(C)O  19.1

O=C(/C=C/CO)CF  0.0
O/C=C\C=C(\O)CF  4.2
OC/C=C/C(O)=C\F  10.5
O=C(CF)CC1CO1  11.2
O/C(=C/C1CO1)CF  20.6
OCC=C=C(O)CF  24.5